[1,4] hydrogen shift: 10 computed examples (gas phase, electronic energies; closed-shell steps only)

barrier in eV
CN(N)C(=C=C(F)Br)CN → C=[N+](N)[C-](/C=C(/F)Br)CN: 1.46 ± 0.03
C=C(N)C(=C)N(C)C → C=C(N)[C-](C)[N+](=C)C: 3.35 ± 0.09
CN1CCN(C)C1=C=O → C=[N+]1CCN(C)/C1=C\[O-]: 1.17 ± 0.03
CCC/C(SOCl)=C(\C)O → CCC/C([SH+]OCl)=C(\C)[O-]: 1.11 ± 0.03
CCN(C)C(C)=C=N → C=[N+](CC)[C-](C)C=N: 1.46 ± 0.02
NC1=CSC/C1=C\Cl → [NH-]C1=C(CCl)C[S+]=C1: 2.65 ± 0.03
C=C(/C=C/O)C(=C)[SiH2]F → C=C([SiH-]F)/C(C)=C\C=[OH+]: 2.15 ± 0.03
C=C(N)C(=C)N(C)C → C=C([NH-])C(C)=[N+](C)C: 2.09 ± 0.02
CC#C/N=C/CC(C)N → C=C=[C-]/[NH+]=C/CC(C)N: 3.53 ± 0.03
C=C(C)OPC → C[P-][O+]=C(C)C: 1.82 ± 0.02